Calculated reactions, lowest barriers found (gas phase, electronic energies; products apart; ±0.7 kcal/mol)

product, barrier, reaction energy (kcal/mol)

# O=C(O)CCOP(=O)(O)O
C=CC(=O)O.O=P(O)(O)O	44	18
O=C1CCOP(O)(O)(O)O1	54	19
CCOP(=O)(O)O.O=C=O	79	-3
O=P(O)(O)OCC=C(O)O	80	27
O.O=C=CCOP(=O)(O)O	82	42


# O=P(O)(O)OCc1ccco1
O=P1(O)OCC2(CC=CO2)O1	44	5
OP1(O)(O)OCc2occc21	58	30
O=P1(O)OC/C(=C/C=C\O)O1	80	16
O=P(O)(O)O/C=C1/C=CCO1	89	13
O=Cc1ccco1.O=[PH](O)O	90	34